Computed reactant, transition state and product (gas phase, electronic energies; ±0.7 kcal/mol)

N[C@@H]1CC(=C=CCl)S[C@H]1S → NC1C/C(=C\[CH-]Cl)[S+]2SC12

18
reactant, positions in Å
N 0.47 -0.09 2.10
C 0.31 -0.99 0.96
C 0.80 -0.29 -0.29
C -0.25 0.74 -0.65
C -0.03 1.85 -1.30
C 0.18 2.95 -1.96
Cl 0.12 3.02 -3.71
S -1.84 0.22 -0.11
C -1.19 -1.24 0.74
S -1.55 -2.80 -0.12
H 0.20 -0.55 2.96
H 1.43 0.20 2.20
H 0.81 -1.95 1.08
H 0.89 -1.01 -1.11
H 1.77 0.19 -0.15
H 0.41 3.91 -1.51
H -1.70 -1.34 1.70
H -1.26 -2.37 -1.35

18
transition state, 38.0 kcal/mol above the reactant
N 0.69 -0.46 2.58
C 0.51 -0.74 1.17
C 1.05 0.45 0.32
C -0.15 1.09 -0.34
C -0.37 0.82 -1.71
C -0.32 1.42 -2.89
Cl -0.70 0.59 -4.35
S -1.55 0.94 0.61
C -0.99 -0.88 0.85
S -1.36 -1.79 -0.61
H 0.44 -1.28 3.13
H 1.66 -0.25 2.79
H 1.00 -1.66 0.83
H 1.77 0.14 -0.42
H 1.52 1.18 0.99
H -0.06 2.46 -3.02
H -1.59 -1.22 1.69
H -0.77 -0.34 -1.62

18
product, 3.6 kcal/mol relative to the reactant
N 0.25 0.51 2.27
C 0.28 -0.66 1.39
C 0.74 -0.21 0.01
C -0.46 0.32 -0.73
C -0.41 0.94 -2.01
C 0.75 1.26 -2.62
Cl 0.79 2.06 -4.14
S -1.89 -0.21 -0.09
C -1.16 -1.17 1.25
S -1.47 -2.71 0.40
H -0.04 0.24 3.20
H 1.18 0.91 2.36
H 0.89 -1.48 1.75
H 1.13 -1.06 -0.55
H 1.53 0.54 0.08
H 1.72 1.04 -2.21
H -1.73 -1.04 2.16
H -1.35 1.19 -2.50

Bond lengths, start to saddle to product (Å; atoms in order): S10-H18 1.34, 1.86, 4.86; C5-H18 4.40, 1.23, 1.08; S8-S10 3.04, 3.00, 2.57